Loss of hydrogen cyanide, calculated (gas phase, electronic energies; products apart; closed-shell steps only)

barrier, reaction energy in kJ/mol
C=NN(C)C1=CCCC1>>C#N.CN=C1CCCC1  136 ± 3  -80 ± 3
C[C@@H]1C[C@@H]1/C(O)=C/OC=N>>C#N.C[C@@H]1C[C@@H]1[C@@H](O)C=O  182 ± 3  28 ± 3
C=NC1(Cl)C=CC1=C=O>>C#N.O=C=C1CC=C1Cl  223 ± 3  8 ± 3
C=NN(C)C1=CCCC1>>C#N.CNC1=CCCC1  232 ± 3  -72 ± 3
CC/C(CO)=N/CC#N>>C#N.C=N/C(=C\O)CC  252 ± 3  78 ± 3
C=NN(CN)C(=C)OC>>C#N.C=C(NCN)OC  279 ± 3  -69 ± 3
C=NC[C@@]1(C#N)[C@H](C)C[C@H]1Cl>>C#N.C=N/C=C1\[C@H](C)C[C@H]1Cl  382 ± 9  119 ± 3
CC#C/N=C(\O)C(C)C=N>>C#N.CC#C/N=C(\O)CC  396 ± 3  34 ± 3
CC(C)C(=N)C=N>>C#N.CC(C)C=N  411 ± 9  56 ± 2
CC[C@@H](C=N)[C@@H](C)Cl>>C#N.CCCC(C)Cl  422 ± 3  35 ± 2